Calculated reactions and barriers (gas phase, no zero-point energy; machine-learned potential, ±0.8 kcal/mol)

C=C1CCC(=C=CC)C1([NH2:1])[SH:2]>>C=C1CCC(=C=CC)C1([NH3+:1])[S-:2]
broken S2-H3; formed N1-H3
barrier 32.0 kcal/mol; reaction energy 20.3 kcal/mol

C=C1CC[C:1](=C=CC)[C:2]1(N)[SH:3]>>C=C(CC[CH:1]=C=CC)[C:2](N)=[S:3]
broken C1-C2, S3-H4; formed C1-H4
barrier 60.2 kcal/mol; reaction energy -1.5 kcal/mol